[1,4] hydrogen shift: 6 computed examples (gas phase, electronic energies; closed-shell steps only; from a machine-learned potential)

barrier, reaction energy in kcal/mol
CC=C=CN(C)S>>C/C=C/C=[N+](/C)[S-]  17.8 ± 0.6  -21.7 ± 0.5
C=CN(S)C(Br)C=N>>C/C=[N+](\S)[C-](Br)C=N  82.3 ± 0.6  +31.1 ± 0.6
C=CC1=NSCN1>>C/C=C1/N=[S+]C[N-]1  65.5 ± 2.1  +37.0 ± 2.1
CC[C@@H]1OC(PS)=CC[C@@H]1C>>CC[C@@H]1OC(=[PH]=S)CC[C@@H]1C  38.7 ± 0.8  +10.4 ± 0.8
C/C([O-])=C\C(=O)CCO>>CC(=O)CC(=O)C[CH-]O  66.4 ± 0.4  +63.0 ± 0.4
C=C1CCC(C)=C=C1SC>>C=[S+][C-]1C=C(C)CCC1=C  22.2 ± 0.7  -8.9 ± 0.7